Isomers, calculated energies in kcal/mol (electronic energies, gas phase; best shapes found; from a machine-learned potential)

| isomer | energy |
|---|---|
| CCC(C)=[OH+] | 0.0 |
| C[O+]=C(C)C | 6.6 ± 0.2 |
| CC1(C)C[OH+]1 | 26.6 ± 0.2 |

---

| isomer | energy |
|---|---|
| C=CCC(=O)C(=O)C(C)CC | 0.0 |
| C=CCC(=O)[C@@]1(O)CC[C@@H]1C | 10.4 ± 0.4 |
| C=CC[C@@]1(O)O[C@@]12CC[C@@H]2C | 28.1 ± 0.4 |
| C=CCC/C([OH2+])=C(\[O-])CC=C | 74.5 ± 0.4 |

---

| isomer | energy |
|---|---|
| BC1C(=C=O)OCCC1(C)C | 0.0 |
| BC(C(=C=O)OCC)=C(C)C | 12.1 ± 0.8 |
| BC(C(O)=C=O)C(C)(C)C=C | 13.7 ± 0.8 |

---

| isomer | energy |
|---|---|
| C/C=C(\C=S)OC#N | 0.0 |
| C[C@H]1C(=O)[C@@H]1SC#N | 0.7 ± 0.6 |
| CC(N=C=O)C1=CS1 | 5.4 ± 0.6 |
| CC1C=C1SN=C=O | 15.9 ± 0.6 |
| C[C@@H]1[C@H]2S[C@@]12OC#N | 30.9 ± 0.6 |

---

| isomer | energy |
|---|---|
| C/C=C1/CCC1(F)CC | 0.0 |
| CCC1=C(C(C)F)CC1 | 3.6 ± 0.6 |
| CC[C@@]12C[C@@H]1[C@]2(F)CC | 20.9 ± 0.6 |

---

| isomer | energy |
|---|---|
| C#CC(=S)/C=C\N | 0.0 |
| C#C/C(S)=C/C=N | 9.5 ± 0.5 |
| C#CC(S)=C=CN | 30.7 ± 0.5 |